Computed reactions and their energies (gas phase, no zero-point energy; closed-shell steps only; ±0.8 kcal/mol)

reaction, reaction energy (kcal/mol)
FC(F)(F)O/N=C/C=C/C1CO1>>FC(F)(F)O/C=N/C=C/C1CO1,-24.4
FC(F)(F)O/N=C/C=C/C1CO1>>OCC=C=C/C=N/OC(F)(F)F,2.1
FC(F)(F)O/N=C/C=C/C1CO1>>FC(F)(F)ONC=C=CC1CO1,28.6
FC(F)(F)O/N=C/C=C/C1CO1>>FC(F)(F)ON/C=C\C=C1\CO1,19.2